Computed reactions, easiest found (electronic energies, gas phase; reactants and products apart; closed-shell steps only)

reaction, barrier, reaction energy (kcal/mol)
O=C(F)C(=O)F.S=CCCl>>O=C(F)C(O)(F)S/C=C\Cl  27.5 ± 0.7  -8.7 ± 0.7
O=C(F)C(=O)F.S=CCCl>>O=C(F)C(=O)SC(F)CCl  38.4 ± 0.7  -17.7 ± 0.7
O=C(F)C(=O)F.S=CCCl>>FC1=C(F)OC(CCl)SO1  42.3 ± 0.8  +29.5 ± 0.7
O=C(F)C(=O)F.S=CCCl>>O=C(F)C(F)OS/C=C/Cl  43.9 ± 0.7  +9.6 ± 0.7
O=C(F)C(=O)F.S=CCCl>>C=CSOC(F)(Cl)C(=O)F  45.0 ± 0.7  +11.3 ± 0.7
CC/C(C)=C1/CSC(F)O1>>C=C(OC(F)S)/C(C)=C/C  65.2 ± 0.9  +19.3 ± 0.7
CC/C(C)=C1/CSC(F)O1>>C=C(OC=S)C(C)(F)CC  66.1 ± 0.7  +12.5 ± 0.7
CC/C(C)=C1/CSC(F)O1>>CCC1(C)CC1=O.FC=S  66.9 ± 0.7  +47.6 ± 0.7
CC/C(C)=C1/CSC(F)O1>>C=C(OC(F)=S)C(C)CC  72.2 ± 2.1  +8.7 ± 0.7
CC=C=NCF.O=NS>>C/C=C(\NCF)[N+](=O)[S-]  13.6 ± 0.6  -29.0 ± 0.6
N=CC#CN=S.NCC=O>>N=CC1=C=NSOC1CN  10.5 ± 2.1  -26.2 ± 2.1
N=CC#CN=S.NCC=O>>N=CC1=C=NSC(CN)O1  11.4 ± 2.1  -26.7 ± 2.1
N=CC#CN=S.NCC=O>>N=C[C@H](C#[N+][S-])[C@@H](N)C=O  13.7 ± 2.1  -56.7 ± 2.1
N=CC#CN=S.NCC=O>>N=CC(=C=NS)C(=O)CN  18.1 ± 2.1  -60.8 ± 2.1
N=CC#CN=S.NCC=O>>N=CC=C=NSC(=O)CN  26.1 ± 2.2  -60.7 ± 2.1
N=CC#CN=S.NCC=O>>N=C=C=C(N=S)C(O)CN  30.5 ± 2.1  -17.2 ± 2.1